Calculated reaction path (gas phase, no zero-point energy; ±0.7 kcal/mol)

C=C(Cl)C(C)(CO)C(C)C → C/C(Cl)=C(\C)C(C)C.C=O (loss of formaldehyde)

25
reactant, positions in Å
C -0.244 -0.236 -2.659
C 0.194 -0.679 -1.484
Cl 1.435 -1.918 -1.506
C -0.284 -0.275 -0.104
C -1.363 0.800 -0.226
C -0.909 -1.519 0.557
O -1.946 -2.097 -0.212
C 0.927 0.204 0.744
C 0.557 0.575 2.179
C 1.665 1.368 0.089
H -1.017 0.515 -2.703
H 0.163 -0.613 -3.584
H -0.995 1.693 -0.728
H -1.709 1.085 0.767
H -2.219 0.415 -0.773
H -0.127 -2.252 0.773
H -1.373 -1.228 1.495
H -1.570 -2.397 -1.044
H 1.617 -0.640 0.795
H 1.460 0.860 2.720
H -0.121 1.429 2.212
H 0.098 -0.248 2.722
H 2.572 1.595 0.650
H 1.051 2.268 0.078
H 1.953 1.140 -0.937

25
transition state, 42.9 kcal/mol above the reactant
C -0.768 -0.843 -2.448
C 0.220 -0.619 -1.463
Cl 1.646 -1.594 -1.590
C -0.101 -0.036 -0.225
C -1.207 1.006 -0.277
C -1.078 -1.580 0.379
O -1.927 -2.011 -0.489
C 1.017 0.212 0.783
C 0.547 0.411 2.221
C 1.848 1.416 0.337
H -1.435 -0.013 -2.649
H -0.458 -1.392 -3.328
H -0.934 1.839 -0.925
H -1.402 1.399 0.718
H -2.133 0.569 -0.645
H -0.232 -2.226 0.647
H -1.496 -1.014 1.215
H -1.468 -1.581 -1.689
H 1.664 -0.667 0.772
H 1.417 0.549 2.861
H -0.075 1.299 2.327
H -0.007 -0.444 2.602
H 2.684 1.575 1.019
H 1.243 2.323 0.335
H 2.249 1.270 -0.665

25
product, +13.0 kcal/mol relative to the reactant
C -0.856 -1.246 -2.285
C 0.149 -0.882 -1.242
Cl 1.376 -2.125 -1.081
C 0.199 0.217 -0.476
C -0.892 1.256 -0.549
C -1.916 -1.886 0.923
O -2.821 -2.152 0.172
C 1.321 0.497 0.499
C 0.901 0.159 1.930
C 1.800 1.945 0.407
H -1.572 -0.446 -2.447
H -0.344 -1.445 -3.226
H -0.590 2.099 -1.172
H -1.096 1.652 0.446
H -1.823 0.858 -0.940
H -1.027 -2.528 1.013
H -1.938 -0.988 1.559
H -1.398 -2.147 -2.000
H 2.159 -0.147 0.238
H 1.704 0.397 2.626
H 0.022 0.731 2.231
H 0.673 -0.903 2.028
H 2.664 2.088 1.054
H 1.029 2.646 0.726
H 2.092 2.200 -0.612

Bond lengths, start to saddle to product (Å; atoms in order): C4–C6 1.54, 1.92, 3.29; O7–H18 0.96, 1.36, 2.60; C1–H18 3.01, 1.27, 1.09